Calculated reactions (gas phase, electronic energies; relative to separate molecules; closed-shell steps only; from a machine-learned potential)

{"reactant": "C=CC([SiH3])OC/C=C/C=O", "reactions_kj_mol": [{"product": "C/C=C/[SiH3].O=C/C=C/C=O", "barrier": 180, "error": 3}, {"product": "C/C=C\\[SiH3].O=C/C=C/C=O", "barrier": 182, "error": 3}]}

{"reactant": "C#C/N=C1\\CO1.C[C@H]1C[C@H]1N=S", "reactions_kj_mol": [{"product": "C[C@H]1C[C@H]1N1SC=C=N[C@]12CO2", "barrier": 4, "error": 9, "type": "[4+2] cycloaddition"}, {"product": "C[C@H]1C[C@H]1N1C=C=N[C@@]2(CO2)S1", "barrier": 53, "error": 9, "type": "[4+2] cycloaddition"}, {"product": "C=C=N[C@]1([C@@H]2[C@H](C)[C@@H]2N=S)CO1", "barrier": 253, "error": 9, "type": "addition"}]}

{"reactant": "N=CC(=S)C(=O)CS", "reactions_kj_mol": [{"product": "N=CC(=S)C(=[OH+])C[S-]", "barrier": 135, "error": 9, "type": "[1,4] hydrogen shift"}, {"product": "N=CC1(S)SCC1=O", "barrier": 147, "error": 9}, {"product": "N=CC1SSCC1=O", "barrier": 153, "error": 2}, {"product": "[NH2+]=CC(=S)C(=O)C[S-]", "barrier": 155, "error": 2, "type": "[1,6] hydrogen shift"}, {"product": "N=CC(=S)C1(O)CS1", "barrier": 176, "error": 9}, {"product": "N=C=C(S)C(=O)CS", "barrier": 274, "error": 9, "type": "[1,3] hydrogen shift"}, {"product": "N=CC(=S)/C(O)=C/S", "barrier": 291, "error": 2, "type": "[1,3] hydrogen shift"}, {"product": "C=S.N=CC(=S)C=O", "barrier": 473, "error": 2}]}

{"reactant": "C=CC(BC)C(=C)C", "reactions_kj_mol": [{"product": "C=C(C)/C=C\\CBC", "barrier": 35, "error": 2, "type": "[1,3] shift of a group"}, {"product": "C=C(C)[C@H]1B(C)[C@H]1C", "barrier": 105, "error": 2}, {"product": "BC.C=C=CC(=C)C", "barrier": 171, "error": 2}, {"product": "C#C.CBC=C(C)C", "barrier": 259, "error": 2, "type": "loss of acetylene"}]}

{"reactant": "CC1=C(Cl)OPC1", "reactions_kj_mol": [{"product": "C/C(=C/P)C(=O)Cl", "barrier": 245, "error": 2}]}

{"reactant": "CSC([O-])(F)Cc1cccs1", "reactions_kj_mol": [{"product": "C=C([O-])F.CSc1cccs1", "barrier": 167, "error": 3}, {"product": "CSCC([O-])(F)c1cccs1", "barrier": 216, "error": 3}]}

{"reactant": "COCC(O)N(C)PC", "reactions_kj_mol": [{"product": "CNPC.COCC=O", "barrier": 179, "error": 3}, {"product": "C=C(O)N(C)PC.CO", "barrier": 327, "error": 3, "type": "loss of methanol"}, {"product": "C.CN1C(O)COP1C", "barrier": 382, "error": 9, "type": "loss of methane"}, {"product": "C.C=NPC.O=CCO", "barrier": 384, "error": 3}]}

{"reactant": "C=CC(OC/C=C\\N)[N+](=O)[O-]", "reactions_kj_mol": [{"product": "N/C=C\\CO/C=C\\CON=O", "barrier": 146, "error": 3, "type": "[2,3] sigmatropic shift"}, {"product": "C=C/C(OC/C=C\\N)=[N+](/[O-])O", "barrier": 287, "error": 3, "type": "[1,3] hydrogen shift"}]}

{"reactant": "CNC(=O)C1=C(SN)C1Cl", "reactions_kj_mol": [{"product": "C=[NH+]/C([O-])=C1/[C@H](Cl)[C@H]1SN", "barrier": 258, "error": 3, "type": "[1,5] hydrogen shift"}, {"product": "C/N=C(\\O)[C@H]1C(=S=N)[C@@H]1Cl", "barrier": 298, "error": 3}, {"product": "CNC(=O)C1=C(Cl)C1=S.N", "barrier": 298, "error": 9, "type": "loss of ammonia"}, {"product": "CN=C=O.NSC1=CC1Cl", "barrier": 308, "error": 3}, {"product": "CNC(=O)[NH2+]SC1=[C-]C1Cl", "barrier": 335, "error": 3, "type": "[1,4] shift of a group"}]}

{"reactant": "C=NC(C)(O)C(=C)CN", "reactions_kj_mol": [{"product": "CC1(O)NCC/C1=C/N", "barrier": 259, "error": 9}, {"product": "C=N[C@](C)(O)[C@]1(C)CN1", "barrier": 332, "error": 3}, {"product": "C=N[C@](C)(O)[C@@]1(C)CN1", "barrier": 344, "error": 3}, {"product": "C.C=NC(=O)C(=C)CN", "barrier": 364, "error": 3, "type": "loss of methane"}, {"product": "C=CC(C)(O)N=C.C=N", "barrier": 453, "error": 3}]}

{"reactant": "Oc1co[nH]os1", "reactions_kj_mol": [{"product": "N=O.O=CC(O)=S", "barrier": 30, "error": 2, "type": "retro-[4+2] cycloaddition"}, {"product": "O=C1CONOS1", "barrier": 226, "error": 2, "type": "[1,3] hydrogen shift"}]}

{"reactant": "CC#CCN(Br)C(C)N", "reactions_kj_mol": [{"product": "C/C(N)=N\\Br.C=C=CC", "barrier": 192, "error": 3}, {"product": "CC#CCNBr.CC=N", "barrier": 235, "error": 3}, {"product": "CC1=CCN(Br)C(C)N1", "barrier": 354, "error": 9}]}